Calculated relative energies of isomers, kJ/mol (electronic energies, gas phase; best shapes found; machine-learned potential, ±2 kJ/mol)

O=C=C[C@H]1CC[C@H]1Br  0
OC=C=CC/C=C/Br  94
OC#C[C@H]1CC[C@H]1Br  127